Computed reactions, easiest found (gas phase, no zero-point energy; reactants and products apart; closed-shell steps only)

reaction, reaction energy, barrier (kcal/mol)
C[SiH2]OC(C)(C)S >> CC(C)=S.C[SiH2]O  +12 ± 1  42 ± 1
C[SiH2]OC(C)(C)S >> CC(C)=O.C[SiH2]S  +16 ± 1  42 ± 1
C[SiH2]OC(C)(C)S >> C[SiH]1OC(C)(C)S1.[H][H]  +3 ± 1  49 ± 1
C[SiH2]OC(C)(C)S >> C.CC1(C)O[SiH2]S1  +1 ± 1  53 ± 1
C[SiH2]OC(C)(C)S >> C=C(C)O[SiH2]C.S  +19 ± 1  56 ± 1
C[SiH2]OC(C)(C)S >> C=C(C)S.C[SiH2]O  +16 ± 1  62 ± 1
C[SiH2]OC(C)(C)S >> C[SiH2]OC(C)CS  +2 ± 1  85 ± 1
C1=COCSN=1.CC1=NCN1O >> CC1=NCN1[OH+]C1=COCS[N-]1  +8 ± 1  9 ± 1
CC(C=C=N)(CF)CF >> CC(CF)(CF)CC#N  -26 ± 1  65 ± 1
CC(C=C=N)(CF)CF >> N=CC1CC1(CF)CF  +1 ± 1  71 ± 2
CC(C=C=N)(CF)CF >> C.N#CC=C(CF)CF  -3 ± 1  87 ± 1
CC(C=C=N)(CF)CF >> C/C(=C/C(=N)CF)CF  -9 ± 1  91 ± 1
C/C=C(\NNCO)ONC >> C=N.CCC(=O)NNCO  -45 ± 1  26 ± 1
C/C=C(\NNCO)ONC >> CC/C(=N/NCO)ONC  -14 ± 1  50 ± 1
C1=CNOC1.N=C1CCN1O >> N[C@]1([C@H]2C=NOC2)CCN1O  -34 ± 1  16 ± 1
C1=CNOC1.N=C1CCN1O >> NC1(N2C=CCO2)CC[NH+]1[O-]  -6 ± 1  34 ± 1
C1=CNOC1.N=C1CCN1O >> CCN(O)C(=N)N1C=CCO1  -29 ± 1  60 ± 1
C1=CNOC1.N=C1CCN1O >> ON1CC/C1=N/C1CNOC1  -20 ± 1  65 ± 1
N[C@H]1OC[C@@H](O)C=C1F >> N=C/C(F)=C\C(O)CO  +11 ± 1  62 ± 1
N[C@H]1OC[C@@H](O)C=C1F >> C=C(F)C(N)OCC=O  +13 ± 1  90 ± 1
N[C@H]1OC[C@@H](O)C=C1F >> COC(N)/C(F)=C\C=O  +11 ± 1  98 ± 1
FC1=C=CNCN1Cl >> Cl.FC1=C=CNC=N1  -35 ± 1  24 ± 2
FC1=C=CNCN1Cl >> C=NCl.N=CC#CF  +24 ± 1  38 ± 1
FC1=C=CNCN1Cl >> N=CC1=C(F)N1CCl  +7 ± 1  47 ± 2
C=C/C(S)=C(/N)C(=C)CF >> NC1=C(CF)CCC=C1S  -18 ± 1  28 ± 1